[3,3] sigmatropic shift, calculated (electronic energies, gas phase; closed-shell steps only)

(reaction energy, barrier; kJ/mol)
C=C=CC(C)(S)ON=C → C=C(/C=C(\C)S)CN=O: -28 ± 3, 182 ± 3
C/C=C\OC(C)(F)N=N → C/C(F)=N/NC(C)C=O: -66 ± 3, 131 ± 3
C=C(F)C(C)(F)OC(=S)Cl → C/C(F)=C(\F)CSC(=O)Cl: -66 ± 3, 104 ± 3
C=CCC(O)/C=C/C → C=CCC(C)/C=C\O: 0 ± 1, 195 ± 2
C=COC(=C=C=NO)CO → O=CC/C(C#CCO)=N/O: -115 ± 3, 113 ± 3
CC#CCC(C)(C)C(=O)Cl → C=C=C(C)OC(Cl)=C(C)C: 124 ± 3, 229 ± 3